Computed barriers for different R in [R]C(=O)CCC(=O)OC ([1,3] hydrogen shift) (electronic energies, gas phase; closed-shell steps only; lowest routes found)

R = ethyl: CCC(=O)CCC(=O)OC → CC/C(O)=C/CC(=O)OC

| R | barrier (kcal/mol) | reaction energy (kcal/mol) |
|---|---|---|
| H | 71.9 ± 0.4 | 10.0 ± 0.3 |
| cyanomethyl | 77.9 ± 0.8 | 7.5 ± 0.8 |
| isopropyl | 72.5 ± 0.5 | 9.3 ± 0.4 |
| silyl | 68.9 ± 0.6 | 2.5 ± 0.6 |
| ethyl | 72.5 ± 0.4 | 9.4 ± 0.4 |